Calculated reaction path (gas phase, no zero-point energy; ±3 kJ/mol)

COCC#CC#CC(C)S → C=C=CC#CC(C)S.C=O (loss of formaldehyde)

Reactant (Å):
C -0.9 3.3 2.1
O -0.8 2.4 3.2
C -1.4 1.2 3.0
C -0.9 0.4 1.9
C -0.4 -0.2 1.0
C 0.1 -1.0 -0.1
C 0.5 -1.6 -1.0
C 1.1 -2.4 -2.1
C 2.1 -1.6 -2.9
S -0.3 -2.8 -3.3
H -0.4 4.2 2.3
H -2.0 3.5 1.9
H -0.5 2.9 1.2
H -2.5 1.4 2.8
H -1.4 0.7 3.9
H 1.5 -3.3 -1.7
H 1.7 -0.7 -3.3
H 2.5 -2.2 -3.7
H 2.9 -1.4 -2.2
H -1.1 -3.4 -2.4

Transition state (Å), 215 kJ/mol above it:
C -0.7 2.5 1.7
O -1.3 2.3 2.8
C -1.5 0.5 3.4
C -1.1 -0.3 2.4
C -0.5 -0.1 1.2
C -0.0 -0.7 0.1
C 0.4 -1.1 -0.9
C 1.0 -1.7 -2.1
C 2.0 -0.8 -2.8
S -0.3 -2.1 -3.4
H 0.3 2.8 1.7
H -1.4 2.8 0.9
H -0.5 1.3 1.1
H -2.6 0.6 3.5
H -1.0 0.6 4.3
H 1.5 -2.7 -1.9
H 1.5 0.1 -3.1
H 2.4 -1.3 -3.7
H 2.8 -0.6 -2.1
H -1.1 -2.8 -2.5

Product (Å), at 42 kJ/mol:
C -1.8 3.0 3.9
O -2.3 2.6 5.0
C -1.3 0.0 2.7
C -0.7 0.4 1.6
C -0.2 0.7 0.4
C 0.3 -0.2 -0.6
C 0.7 -0.9 -1.4
C 1.2 -1.8 -2.4
C 2.3 -1.2 -3.3
S -0.2 -2.3 -3.6
H -0.7 3.1 3.8
H -2.4 3.1 3.0
H -0.1 1.8 0.2
H -2.3 -0.2 2.8
H -0.7 -0.1 3.6
H 1.5 -2.8 -2.0
H 1.9 -0.3 -3.8
H 2.6 -1.9 -4.0
H 3.1 -1.0 -2.6
H -1.0 -2.7 -2.7

Bond lengths, start to saddle to product (Å; atoms in order): C1–H13 1.09, 1.36, 4.24; O2–C3 1.41, 1.86, 3.59; C5–H13 3.15, 1.31, 1.08


CC1(CN)N=CC=N1 → Cc1nccn1CN ([1,5] shift of a group)

Reactant (Å):
C -0.1 -0.4 1.6
C 0.2 -0.1 0.2
C -0.1 1.3 -0.3
N -1.4 1.8 -0.2
N -0.5 -1.0 -0.7
C 0.3 -1.7 -1.3
C 1.7 -1.3 -0.9
N 1.6 -0.4 -0.0
H -1.2 -0.2 1.8
H 0.1 -1.4 1.9
H 0.4 0.3 2.3
H 0.6 2.0 0.3
H 0.3 1.4 -1.3
H -2.0 1.1 -0.6
H -1.7 1.8 0.8
H 0.1 -2.5 -2.0
H 2.6 -1.7 -1.3

Transition state (Å), 142 kJ/mol above it:
C -0.7 -0.6 1.7
C -0.0 -0.8 0.4
C 0.3 1.3 -0.5
N -0.8 2.0 0.0
N -0.6 -1.5 -0.6
C 0.5 -1.6 -1.5
C 1.6 -1.1 -1.0
N 1.3 -0.5 0.2
H -1.8 -0.3 1.5
H -0.7 -1.4 2.3
H -0.3 0.3 2.2
H 1.2 1.7 -0.3
H 0.1 0.7 -1.4
H -1.7 1.6 -0.1
H -0.6 2.6 0.8
H 0.3 -2.2 -2.4
H 2.6 -1.0 -1.4

Product (Å), at -57 kJ/mol:
C -2.0 -0.2 0.4
C -0.7 -0.8 -0.1
C 0.5 1.4 -0.2
N 1.1 1.8 1.0
N -0.5 -2.1 -0.2
C 0.8 -2.2 -0.7
C 1.3 -1.0 -0.8
N 0.4 -0.1 -0.4
H -2.4 0.5 -0.3
H -2.7 -1.0 0.6
H -1.8 0.3 1.4
H 1.2 1.7 -1.0
H -0.4 1.8 -0.4
H 0.5 1.5 1.8
H 2.0 1.4 1.2
H 1.2 -3.2 -1.0
H 2.3 -0.6 -1.2

Bond lengths, start to saddle to product (Å; atoms in order): C2–C3 1.54, 2.29, 2.52; C3–N8 2.43, 2.22, 1.45